Computed reactions, easiest found (gas phase, no zero-point energy; relative to the pair in contact; products in contact; closed-shell steps only)

Reactant: CC#C/C=C/C(=O)OC.[Cl-]
Product: CC#C/C=C\Cl.CO[C-]=O
Barrier: 89.3 ± 0.7 kcal/mol
Reaction energy: 63.0 ± 0.7 kcal/mol

Reactant: CC#C/C=C/C(=O)OC.[Cl-]
Product: CCl.[C-]#C/C=C/C(=O)OC
Barrier: 99.9 ± 0.8 kcal/mol
Reaction energy: 45.2 ± 0.7 kcal/mol

Reactant: C=C(C)C1=CCC=[NH+]1.O
Product: C=C(C)[C@H]1[NH+]=CC[C@@H]1O
Barrier: 67.8 ± 0.6 kcal/mol
Reaction energy: 8.9 ± 0.6 kcal/mol

Reactant: CC/C=C\C(=O)OC.C[S-]
Product: CCC(/C=C(/[O-])OC)SC
Barrier: 8.5 ± 0.7 kcal/mol
Reaction energy: -5.8 ± 0.7 kcal/mol

Reactant: COC(=O)/C=C/Br.[C-]#N
Product: C#N.COC(=O)/C=[C-]/Br
Barrier: 13.0 ± 0.7 kcal/mol
Reaction energy: 11.0 ± 0.7 kcal/mol

Reactant: COC(=O)/C=C/Br.[C-]#N
Product: COC([O-])(C#N)/C=C/Br
Barrier: 13.2 ± 0.6 kcal/mol
Reaction energy: 6.0 ± 0.6 kcal/mol

Reactant: COC(=O)/C=C/Br.[C-]#N
Product: C#N.COC([O-])=C=CBr
Barrier: 19.3 ± 0.7 kcal/mol
Reaction energy: 14.8 ± 0.6 kcal/mol

Reactant: COC(=O)/C=C/Br.[C-]#N
Product: COC(=O)C(C#N)[CH-]Br
Barrier: 21.2 ± 0.6 kcal/mol
Reaction energy: 10.8 ± 0.6 kcal/mol

Reactant: COC(=O)/C=C/C1CO1.[BH4-]
Product: B.COC(=O)/C=C/C(C)[O-]
Barrier: 19.4 ± 0.7 kcal/mol
Reaction energy: -0.3 ± 0.7 kcal/mol

Reactant: COC(=O)/C=C/C1CO1.[BH4-]
Product: B.COC(=O)/C=C/CC[O-]
Barrier: 19.9 ± 0.7 kcal/mol
Reaction energy: 4.9 ± 0.7 kcal/mol

Reactant: COC(=O)/C=C/C1CO1.[BH4-]
Product: C=C/C=C/C(=O)OC.[BH3-]O
Barrier: 46.7 ± 0.7 kcal/mol
Reaction energy: -42.2 ± 0.7 kcal/mol

Reactant: COC(=O)/C=C/C1CO1.[BH4-]
Product: COC(=O)[C@H]1[BH2-][C@@H]1[C@H]1CO1.[H][H]
Barrier: 60.7 ± 0.7 kcal/mol
Reaction energy: -9.1 ± 0.7 kcal/mol

Reactant: C=CC(=O)OC.C=C[O-]
Product: CO/C([O-])=C/CCC=O
Barrier: 4.7 ± 0.4 kcal/mol
Reaction energy: -16.2 ± 0.4 kcal/mol

Reactant: C=CC(=O)OC.C=C[O-]
Product: C=C([O-])C/C=C(\O)OC
Barrier: 47.1 ± 0.4 kcal/mol
Reaction energy: -2.8 ± 0.4 kcal/mol

Reactant: C/C=C/C(=O)OC.C=C[O-]
Product: C=C/C=C(\[O-])OC.C=CO
Barrier: 7.8 ± 0.4 kcal/mol
Reaction energy: -0.9 ± 0.4 kcal/mol

Reactant: C/C=C/C(=O)OC.C=C[O-]
Product: C/C=C/C(=O)[O-].C=COC
Barrier: 57.8 ± 0.4 kcal/mol
Reaction energy: -12.8 ± 0.4 kcal/mol

Reactant: COC(=O)/C=C/C1CO1.C[S-]
Product: COC(=O)/C=C/C([O-])CSC
Barrier: 10.6 ± 0.8 kcal/mol
Reaction energy: -15.9 ± 0.8 kcal/mol

Reactant: COC(=O)/C=C/C1CO1.C[S-]
Product: COC(=O)C(/C=C\C[O-])SC
Barrier: 19.1 ± 0.8 kcal/mol
Reaction energy: -8.4 ± 0.8 kcal/mol

Reactant: COC(=O)/C=C/C1CO1.C[S-]
Product: COC(=O)C=C=CC[O-].CS
Barrier: 30.9 ± 0.8 kcal/mol
Reaction energy: 18.5 ± 0.8 kcal/mol

Reactant: COC(=O)/C=C/C1CO1.C[S-]
Product: CO/C([O-])=C\C=C/OCSC
Barrier: 35.2 ± 0.8 kcal/mol
Reaction energy: -11.4 ± 0.8 kcal/mol